Isomers, calculated energies in eV (electronic energies, gas phase; best shapes found; ±0.02 eV)

| isomer | energy |
|---|---|
| O=C1CN2CSN=C12 | 0.00 |
| O=C=C1N=[S+]CC[N-]1 | 0.69 |
| [C]1OCN2CSN=C12 | 1.48 |
| O=C=C(N=S)N1CC1 | 1.63 |
| O=C=C1[N-][SH+]C2CN12 | 2.42 |

| isomer | energy |
|---|---|
| CC[Si@@H]1CC[C@@H](O)CC1 | 0.00 |
| CC[SiH](CC)CCC=O | 0.42 |
| CC/[SiH]=C/CC(O)CC | 1.88 |

| isomer | energy |
|---|---|
| COC(=O)CF | 0.00 |
| COCC(=O)F | 0.18 |
| OC1(CF)CO1 | 1.16 |
| CO/C(O)=C\F | 1.31 |
| COC1(F)CO1 | 1.34 |

| isomer | energy |
|---|---|
| O=NOCOC(=O)CCF | 0.00 |
| O=C(CCF)OC[N+](=O)[O-] | 0.06 |
| O=C(CCF)O/C=[N+](\[O-])O | 0.86 |